Computed reactions, easiest found (gas phase, electronic energies; products in contact)

[OH2+]Cc1ccc(C(F)(F)F)cc1

| product | barrier (kcal/mol) | reaction energy (kcal/mol) |
|---|---|---|
| OCC1C=C[C+](C(F)(F)F)C=C1 | 32.6 ± 0.9 | +16.8 ± 0.9 |

N#CC[OH2+]

| product | barrier (kcal/mol) | reaction energy (kcal/mol) |
|---|---|---|
| [NH+]#CCO | 38.3 ± 0.3 | -18.4 ± 0.3 |
| N#CC=[OH+].[H][H] | 72.2 ± 0.3 | +36.0 ± 0.3 |
| [OH2+]C1C=N1 | 89.2 ± 0.5 | +22.6 ± 0.3 |

[OH2+]CC(F)(F)F

| product | barrier (kcal/mol) | reaction energy (kcal/mol) |
|---|---|---|
| F.OC[C+](F)F | 22.4 ± 0.4 | +19.2 ± 0.4 |
| [OH2+]C(F)(F)CF | 42.7 ± 0.4 | +7.0 ± 0.4 |
| FC[C+](F)F.O | 54.4 ± 0.4 | +36.5 ± 0.4 |
| [H][H].[OH+]=CC(F)(F)F | 71.5 ± 0.4 | +40.5 ± 0.4 |
| F.[OH2+]C=C(F)F | 80.3 ± 0.4 | +19.9 ± 0.4 |

[OH2+]CCF

| product | barrier (kcal/mol) | reaction energy (kcal/mol) |
|---|---|---|
| C[CH+]F.O | 33.9 ± 0.3 | +12.5 ± 0.3 |
| C1C[OH+]1.F | 42.0 ± 0.3 | +7.9 ± 0.3 |
| C1C[F+]1.O | 48.9 ± 0.3 | +42.4 ± 0.3 |
| [H][H].[OH+]=CCF | 66.9 ± 0.3 | +28.7 ± 0.3 |
| C=[OH+].CF | 68.8 ± 0.3 | +15.6 ± 0.3 |
| C=C[OH2+].F | 71.0 ± 0.3 | +2.7 ± 0.3 |
| OC[CH+]F.[H][H] | 78.8 ± 0.3 | +55.5 ± 0.3 |